Calculated reactions, lowest barriers found (gas phase, no zero-point energy; relative to separate molecules; ±0.7 kcal/mol)

O=C1CS1.SN1CCC1Cl

| product | barrier (kcal/mol) | reaction energy (kcal/mol) |
|---|---|---|
| O=C(CS)SN1CCC1Cl | 19.2 | -32.3 |